Addition, calculated barrier and reaction energy (gas phase, electronic energies; relative to separate molecules; closed-shell steps only; machine-learned potential, ±0.7 kcal/mol)

(barrier, reaction energy; kcal/mol)
BO.O=[N+]([O-])c1ccco1 | [O-]/[N+](O)=C1\OC=CC1BO | 48 | -8
C=COC.NC(=O)C=O | COC(C)NC(=O)C=O | 52 | -23
CS.OB(O)c1ccco1 | CSC1(B(O)O)C=CCO1 | 42 | 1
C=C(F)C#CC.CN(O)C=O | CC=C=C(F)CC(=O)N(C)O | 54 | -22
C#N.C=O | C=NC=O | 61 | -14
NC(=O)C=O.O | NC(=O)C(O)O | 33 | -12